Computed activation energies (gas phase, electronic energies; relative to separate molecules; closed-shell steps only; machine-learned potential)

Start: COC1(OC)COC1
1. C=C(OC)OC.C=O; barrier 69.0 ± 2.0 kcal/mol
2. CO.COC1=COC1; barrier 78.7 ± 0.4 kcal/mol
3. COCC1(OC)CO1; barrier 81.5 ± 0.3 kcal/mol
4. CCOCC(=O)OC; barrier 86.2 ± 2.0 kcal/mol
5. COC1(CO)CCO1; barrier 95.7 ± 2.0 kcal/mol

---

Start: C/C=C(\C=S)P(C)O
1. C/C=C1\C(S)OP1C; barrier 49.3 ± 0.6 kcal/mol
2. CP(O)C1=CSCC1; barrier 56.7 ± 0.6 kcal/mol
3. C/C=C\C=S.CP=O; barrier 68.0 ± 0.6 kcal/mol
4. C/C=C\C=[S+]/P(C)[O-]; barrier 68.9 ± 0.6 kcal/mol
5. C.C/C=C(\C=S)P=O; barrier 71.3 ± 0.6 kcal/mol

---

Start: NC(=O)CNO.O=CC1=NCC1
1. N/C(=C\NO)OC1(C=O)CCN1; barrier 31.9 ± 0.9 kcal/mol
2. N[C@@H](CNO)O[C@@]1(C=O)CC=N1; barrier 57.5 ± 0.9 kcal/mol

---

Start: C=C(O)N1CCC1=O
1. O=C1CCN=C(O)C1; barrier 50.5 ± 0.6 kcal/mol
2. CC(=O)N1CCC1=O; barrier 52.6 ± 0.6 kcal/mol
3. C=C=O.O=C1CCN1; barrier 56.0 ± 0.6 kcal/mol
4. C=C.C=C(O)N=C=O; barrier 57.5 ± 0.6 kcal/mol
5. C/C(O)=N\CC=C=O; barrier 68.0 ± 0.6 kcal/mol
6. C/C(O)=N/CC=C=O; barrier 71.0 ± 0.6 kcal/mol